Computed reactions, easiest found (gas phase, electronic energies; relative to separate molecules; from a machine-learned potential)

C=C([O-])CC1CC1

| product | reaction energy (kcal/mol) | barrier (kcal/mol) |
|---|---|---|
| C=C1CC([CH2-])CO1 | 32 ± 1 | 47 ± 1 |
| C=C(O)CC1[CH-]C1 | 42 ± 1 | 49 ± 1 |
| C=C(O)[CH-]C1CC1 | 28 ± 1 | 49 ± 1 |
| C=C(O)C/C=C/[CH2-] | 14 ± 1 | 57 ± 2 |
| [CH-]=C(O)CC1CC1 | 41 ± 1 | 62 ± 1 |
| C=C1C[CH-]CCO1 | 37 ± 2 | 63 ± 1 |
| C=C1CC(C[CH2-])O1 | 50 ± 2 | 77 ± 1 |


CC1(F)N=C1N.ClC1=CCSC1

| product | reaction energy (kcal/mol) | barrier (kcal/mol) |
|---|---|---|
| C[C@]1(F)C(=N)N1[C@H]1CSC[C@@H]1Cl | -10 ± 1 | 38 ± 1 |
| C[C@]1(F)C(=N)N1[C@]1(Cl)CCSC1 | -11 ± 1 | 41 ± 1 |